Hydrogen transfer between molecules: 6 computed examples (electronic energies, gas phase; relative to the pair in contact; products in contact)

barrier, reaction energy in kcal/mol
CN(C)/C=C/c1ccncc1.C[O-]>>CN(C)/[C-]=C/c1ccncc1.CO  7.4 ± 0.9  6.6 ± 0.9
CN(C)/C=C/CCl.[OH-]>>O.[CH2-]N(C)/C=C/CCl  10.5 ± 0.6  9.9 ± 0.6
CN(C)C=C=O.[C-]#N>>C#N.CN(C)C#C[O-]  10.8 ± 0.6  8.7 ± 0.6
C=C=O.C=C[O-]>>C#C[O-].CC=O  11.2 ± 0.3  -2.9 ± 0.3
CC#[O+].O=C=CF>>C=C=O.[O+]#CCF  12.0 ± 0.5  -0.1 ± 0.5
CN(C)/C=C/Br.[CH2-]C#N>>CC#N.CN(C)/[C-]=C/Br  15.1 ± 0.6  9.2 ± 0.6